Lowest calculated barriers found (gas phase, electronic energies; products apart, ions in contact; from a machine-learned potential, ±1.8 kJ/mol)

C=C1C=C(S)N1
* C=C=CC(=N)S, energy change -37 kJ/mol; Ea = 122 kJ/mol  (ring opening)
* C=C1C=C([S-])[NH2+]1, energy change 12 kJ/mol; Ea = 165 kJ/mol  ([1,3] hydrogen shift)
* C=C1N[C@H]2S[C@@H]12, energy change -8 kJ/mol; Ea = 190 kJ/mol
* CC1=CC(S)=N1, energy change 72 kJ/mol; Ea = 278 kJ/mol  ([1,5] hydrogen shift)

CC(C)=C(CN)C(O)Cl
* CC(C)=C(C=O)CN.Cl, energy change 45 kJ/mol; Ea = 106 kJ/mol  (loss of hydrogen chloride)
* CC(C)[C@]1(CN)O[C@H]1Cl, energy change 63 kJ/mol; Ea = 297 kJ/mol
* C=C(C)C(=C)C(O)Cl.N, energy change 70 kJ/mol; Ea = 318 kJ/mol  (loss of ammonia)
* C=C(C)/C(=C/Cl)CN.O, energy change 72 kJ/mol; Ea = 359 kJ/mol  (loss of water)

[O-]CC(S)Br
* O=CCS.[Br-], energy change -229 kJ/mol; Ea = 54 kJ/mol  (loss of bromide)
* BrC1CO1.[SH-], energy change 19 kJ/mol; Ea = 113 kJ/mol